Calculated reactions, lowest barriers found (electronic energies, gas phase; reactants and products apart; closed-shell steps only; machine-learned potential)

Reactant: CCN(N)SN.C[C@H]1C(=S)[C@H]1Cl
Product: CCN(N)SNS[C@H]1[C@H](C)[C@@H]1Cl
Reaction energy: -23.3 ± 0.8 kcal/mol
Barrier: 45.1 ± 0.8 kcal/mol


Reactant: CCCC(C)C(C)(C)S
Product: C=C(C)C(C)CCC.S
Reaction energy: 19.0 ± 0.6 kcal/mol
Barrier: 62.3 ± 0.7 kcal/mol

Reactant: CCCC(C)C(C)(C)S
Product: CCCC(C)=C(C)C.S
Reaction energy: 18.8 ± 0.6 kcal/mol
Barrier: 65.7 ± 0.6 kcal/mol

Reactant: CCCC(C)C(C)(C)S
Product: CCCC(S)C(C)(C)C
Reaction energy: -0.4 ± 0.6 kcal/mol
Barrier: 81.9 ± 0.6 kcal/mol

Reactant: CCCC(C)C(C)(C)S
Product: C.CCCC(C)C(C)=S
Reaction energy: 14.1 ± 0.6 kcal/mol
Barrier: 89.7 ± 2.1 kcal/mol


Reactant: N#CC(O)(Cl)N1CC1
Product: Cl.N#CC(=O)N1CC1
Reaction energy: 0.1 ± 0.6 kcal/mol
Barrier: 19.2 ± 0.6 kcal/mol

Reactant: N#CC(O)(Cl)N1CC1
Product: C1CN1.N#CC(=O)Cl
Reaction energy: 14.7 ± 0.6 kcal/mol
Barrier: 35.7 ± 0.6 kcal/mol

Reactant: N#CC(O)(Cl)N1CC1
Product: OC1(N2CC2)N=C1Cl
Reaction energy: 31.4 ± 0.6 kcal/mol
Barrier: 44.3 ± 0.6 kcal/mol

Reactant: N#CC(O)(Cl)N1CC1
Product: C#N.O=C(Cl)N1CC1
Reaction energy: 0.4 ± 0.6 kcal/mol
Barrier: 46.0 ± 0.6 kcal/mol

Reactant: N#CC(O)(Cl)N1CC1
Product: N#C/C(Cl)=N\CCO
Reaction energy: -12.8 ± 0.6 kcal/mol
Barrier: 65.1 ± 0.6 kcal/mol

Reactant: N#CC(O)(Cl)N1CC1
Product: C1=NC1.N=C=C(O)Cl
Reaction energy: 62.3 ± 0.6 kcal/mol
Barrier: 76.5 ± 0.6 kcal/mol


Reactant: CS[C@]1(CN)C[C@@H]1F
Product: C=CC(F)(CN)SC
Reaction energy: -12.4 ± 0.6 kcal/mol
Barrier: 54.2 ± 2.1 kcal/mol

Reactant: CS[C@]1(CN)C[C@@H]1F
Product: C=C(F)C(CN)SC
Reaction energy: -10.7 ± 0.6 kcal/mol
Barrier: 66.3 ± 0.6 kcal/mol

Reactant: CS[C@]1(CN)C[C@@H]1F
Product: CS/C(CN)=C(/C)F
Reaction energy: -12.4 ± 0.6 kcal/mol
Barrier: 67.6 ± 0.6 kcal/mol

Reactant: CS[C@]1(CN)C[C@@H]1F
Product: CSC1(CCF)CN1
Reaction energy: 0.2 ± 0.6 kcal/mol
Barrier: 74.7 ± 2.1 kcal/mol

Reactant: CS[C@]1(CN)C[C@@H]1F
Product: CSC1(CN)C=C1.F
Reaction energy: 34.9 ± 0.6 kcal/mol
Barrier: 79.8 ± 0.6 kcal/mol


Reactant: CC(/N=C/S)C(C)(C)N
Product: CC(NC=S)C(C)(C)N
Reaction energy: -13.3 ± 0.6 kcal/mol
Barrier: 28.9 ± 0.6 kcal/mol

Reactant: CC(/N=C/S)C(C)(C)N
Product: C/C=N\CS.CC(C)=N
Reaction energy: 23.5 ± 0.6 kcal/mol
Barrier: 55.2 ± 0.6 kcal/mol

Reactant: CC(/N=C/S)C(C)(C)N
Product: C[C@H]1N[C@@H](S)NC1(C)C
Reaction energy: -4.8 ± 0.6 kcal/mol
Barrier: 56.5 ± 0.6 kcal/mol

Reactant: CC(/N=C/S)C(C)(C)N
Product: C/C=N/CS.C=C(C)N
Reaction energy: 24.5 ± 0.6 kcal/mol
Barrier: 60.9 ± 0.6 kcal/mol

Reactant: CC(/N=C/S)C(C)(C)N
Product: C=C(C)C(C)/N=C/S.N
Reaction energy: 18.3 ± 0.6 kcal/mol
Barrier: 75.4 ± 0.6 kcal/mol


Reactant: CC(=O)NCSC(Br)=C=S
Product: CC(=O)NC[S+]=C=C([S-])Br
Reaction energy: 22.0 ± 0.7 kcal/mol
Barrier: 45.0 ± 2.1 kcal/mol

Reactant: CC(=O)NCSC(Br)=C=S
Product: C=NC(C)=O.S=CC(=S)Br
Reaction energy: 28.0 ± 0.7 kcal/mol
Barrier: 49.3 ± 0.7 kcal/mol

Reactant: CC(=O)NCSC(Br)=C=S
Product: C/C(O)=N\CSC(Br)=C=S
Reaction energy: 13.2 ± 0.7 kcal/mol
Barrier: 50.0 ± 0.7 kcal/mol

Reactant: CC(=O)NCSC(Br)=C=S
Product: CC1=NCSC(Br)C(=S)O1
Reaction energy: -0.4 ± 0.7 kcal/mol
Barrier: 53.0 ± 0.7 kcal/mol

Reactant: CC(=O)NCSC(Br)=C=S
Product: CC(=O)NCC(=S)C(=S)Br
Reaction energy: -7.3 ± 0.7 kcal/mol
Barrier: 53.2 ± 2.1 kcal/mol


Reactant: C=C=C=C1SCC1Br
Product: BrCC#CC1=CCS1
Reaction energy: -4.0 ± 0.6 kcal/mol
Barrier: 47.7 ± 0.6 kcal/mol

Reactant: C=C=C=C1SCC1Br
Product: Br.C=C=C=C1C=CS1
Reaction energy: 23.9 ± 0.6 kcal/mol
Barrier: 53.1 ± 2.2 kcal/mol

Reactant: C=C=C=C1SCC1Br
Product: C=C=C=C=S.C=CBr
Reaction energy: 24.7 ± 0.6 kcal/mol
Barrier: 60.8 ± 2.1 kcal/mol

Reactant: C=C=C=C1SCC1Br
Product: C#CC#CC(Br)CS
Reaction energy: 8.2 ± 0.6 kcal/mol
Barrier: 63.5 ± 0.6 kcal/mol

Reactant: C=C=C=C1SCC1Br
Product: C=C=C=C=CBr.C=S
Reaction energy: 43.5 ± 0.6 kcal/mol
Barrier: 63.5 ± 2.1 kcal/mol


Reactant: C#C/C(S)=N/C.ClC1(Br)C[SiH2]1
Product: C=C=C(S)N(C)[Si@H]1C[C@@]1(Cl)Br
Reaction energy: -41.5 ± 0.9 kcal/mol
Barrier: 15.4 ± 0.9 kcal/mol

Reactant: C#C/C(S)=N/C.ClC1(Br)C[SiH2]1
Product: CNC(S)=C=C[Si@H]1C[C@@]1(Cl)Br
Reaction energy: -31.2 ± 0.9 kcal/mol
Barrier: 31.7 ± 0.8 kcal/mol

Reactant: C#C/C(S)=N/C.ClC1(Br)C[SiH2]1
Product: CNC(S)=C=C[C@H]1[SiH2][C@@]1(Cl)Br
Reaction energy: -20.0 ± 0.8 kcal/mol
Barrier: 46.1 ± 0.8 kcal/mol


Reactant: CNC1=CC(C)(Cl)CC1
Product: CNC1(Cl)C=C(C)CC1
Reaction energy: 2.2 ± 0.6 kcal/mol
Barrier: 16.5 ± 0.6 kcal/mol

Reactant: CNC1=CC(C)(Cl)CC1
Product: C/N=C1\CCC(C)(Cl)C1
Reaction energy: -0.2 ± 0.6 kcal/mol
Barrier: 70.4 ± 0.6 kcal/mol

Reactant: CNC1=CC(C)(Cl)CC1
Product: CNC1(Cl)CC=C(C)C1
Reaction energy: 3.2 ± 0.6 kcal/mol
Barrier: 80.5 ± 0.6 kcal/mol


Reactant: CO/C(C)=C(/[C@@H](N)O)[C@H](C)F
Product: CO/C(C)=C(/C=O)C(C)F.N
Reaction energy: 4.0 ± 0.8 kcal/mol
Barrier: 41.7 ± 0.8 kcal/mol

Reactant: CO/C(C)=C(/[C@@H](N)O)[C@H](C)F
Product: CO/C(C)=C(/C=N)C(C)F.O
Reaction energy: 7.9 ± 0.8 kcal/mol
Barrier: 48.7 ± 0.8 kcal/mol


Reactant: C=C(C)C1NS1.C=C1CC(F)C1
Product: C=C(C[C@@]1(C)C[C@@H](F)C1)[C@H]1NS1
Reaction energy: -25.4 ± 0.8 kcal/mol
Barrier: 34.2 ± 0.8 kcal/mol

Reactant: C=C(C)C1NS1.C=C1CC(F)C1
Product: C/C(CC[C@@H]1C[C@H](F)C1)=C1/NS1
Reaction energy: -19.5 ± 0.8 kcal/mol
Barrier: 40.4 ± 0.8 kcal/mol

Reactant: C=C(C)C1NS1.C=C1CC(F)C1
Product: C=C(C)[C@H]1SN1C[C@@H]1C[C@H](F)C1
Reaction energy: -24.7 ± 0.8 kcal/mol
Barrier: 72.2 ± 0.9 kcal/mol


Reactant: C#COCPC.CCN1CC1C
Product: CPCO[C]CCCN1CC1C
Reaction energy: -2.8 ± 0.8 kcal/mol
Barrier: 61.8 ± 2.2 kcal/mol

Reactant: C#COCPC.CCN1CC1C
Product: C=C(CC1CN1CC)OCPC
Reaction energy: -48.0 ± 0.8 kcal/mol
Barrier: 68.5 ± 2.2 kcal/mol

Reactant: C#COCPC.CCN1CC1C
Product: CCN(C)C(C)C#COCPC
Reaction energy: -27.0 ± 0.8 kcal/mol
Barrier: 90.5 ± 0.9 kcal/mol